Computed reactions, easiest found (electronic energies, gas phase; relative to separate molecules; products apart, ions in contact)

{
 "reactant": "C[C@H]1[C@@H](Cl)C=CC[C@]1(C)Cl",
 "reactions_kcal_mol": [
  {
   "product": "C[C@H]1C=CC=C[C@]1(C)Cl.Cl",
   "barrier": 46,
   "reaction_energy": 17,
   "error": 1,
   "type": "loss of hydrogen chloride"
  },
  {
   "product": "C[C@H]1[C@@]2(Cl)C=CC[C@@]12C.Cl",
   "barrier": 71,
   "reaction_energy": 29,
   "error": 1,
   "type": "loss of hydrogen chloride"
  },
  {
   "product": "CCC(C)(Cl)/C=C/C=C/Cl",
   "barrier": 95,
   "reaction_energy": 19,
   "error": 1
  }
 ]
}

---

{
 "reactant": "C=C=C(C)N=C.FC1=NCC1S",
 "reactions_kcal_mol": [
  {
   "product": "C=C1C(C)=NC[C@]2(F)[C@@H](S)CN12",
   "barrier": 17,
   "reaction_energy": -62,
   "error": 1,
   "type": "[4+2] cycloaddition"
  },
  {
   "product": "C=CC(C)(N=C)N1CC(S)=C1F",
   "barrier": 37,
   "reaction_energy": -21,
   "error": 1,
   "type": "addition"
  },
  {
   "product": "C=C(/C(C)=N\\C)C1(S)CN=C1F",
   "barrier": 45,
   "reaction_energy": -37,
   "error": 2,
   "type": "addition"
  },
  {
   "product": "C=C=C(C)[N-]C.FC1=NCC1=[SH+]",
   "barrier": 45,
   "reaction_energy": 40,
   "error": 2,
   "type": "hydrogen transfer between molecules"
  },
  {
   "product": "C=C/C(C)=N\\C[C@H]1N=C(F)[C@@H]1S",
   "barrier": 46,
   "reaction_energy": -42,
   "error": 1,
   "type": "addition"
  }
 ]
}